Lowest calculated barriers found (electronic energies, gas phase; products apart)

reaction, barrier, reaction energy (kJ/mol)
[N-]=[N+]=N/C=C\S>>N#N.[N-]=CC=[SH+],133 ± 9,22 ± 9
[N-]=[N+]=N/C=C\S>>N#N.SC1C=N1,139 ± 9,-99 ± 2
[N-]=[N+]=N/C=C\S>>N#N.N=CC=S,150 ± 2,-207 ± 2
[N-]=[N+]=N/C=C/C(=O)O>>N#N.O=C(O)C1C=N1,138 ± 9,-100 ± 2
[N-]=[N+]=N/C=C/C(=O)O>>O=C(O)C1C=NN=N1,141 ± 2,7 ± 2
[N-]=[N+]=N/C=C/C(=O)O>>C#CC(=O)O.[N-]=[N+]=N,284 ± 2,176 ± 2
[N-]=[N+]=N/C=C/C(=O)O>>N=NN=C=CC(=O)O,287 ± 2,114 ± 2
[N-]=[N+]=N/C=C/F>>FC1C=N1.N#N,125 ± 2,-141 ± 2
[N-]=[N+]=N/C=C/F>>FC1C=NN=N1,137 ± 2,-14 ± 2
[N-]=[N+]=N/C=C\C1CO1>>C1=N[C@H]1[C@@H]1CO1.N#N,135 ± 9,-105 ± 2
[N-]=[N+]=N/C=C\C1CO1>>C1=N[C@H]1[C@H]1CO1.N#N,141 ± 9,-104 ± 2
[N-]=[N+]=N/C=C\C1CO1>>N#N.N=C=CC1CO1,158 ± 9,-181 ± 2
[N-]=[N+]=N/C=C\C1CO1>>C1=NN=N[C@H]1[C@H]1CO1,160 ± 3,-21 ± 2
[N-]=[N+]=N/C=C\C1CO1>>N=N/N=C\C=C1/CO1,234 ± 2,71 ± 2
[N-]=[N+]=N/C=C\C1CO1>>C=O.c1cnnnc1,260 ± 2,-45 ± 2
[N-]=[N+]=N/C=C\C1CO1>>N=NN=C=CC1CO1,273 ± 3,110 ± 2
CC(=O)C/C=C/N=[N+]=[N-]>>CC(=O)CC1C=NN=N1,134 ± 3,-36 ± 3
CC(=O)C/C=C/N=[N+]=[N-]>>CC(=O)CC1C=N1.N#N,138 ± 3,-109 ± 3
CC(=O)C/C=C/N=[N+]=[N-]>>C[C@H]1C=C[C@H](N=[N+]=[N-])O1,267 ± 9,11 ± 3
CC(=O)C/C=C/N=[N+]=[N-]>>CC(=O)CC=C=NN=N,274 ± 3,106 ± 3
CC(=O)C/C=C/N=[N+]=[N-]>>CC1(N=[N+]=[N-])CC=CO1,301 ± 9,-6 ± 3
COC(=O)/C=C/N=[N+]=[N-]>>COC(=O)C1C=N1.N#N,136 ± 9,-100 ± 3
COC(=O)/C=C/N=[N+]=[N-]>>COC(=O)C1C=NN=N1,138 ± 3,5 ± 3
COC(=O)/C=C/N=[N+]=[N-]>>COC(=O)C=C=NN=N,286 ± 3,114 ± 3
COC(=O)/C=C/N=[N+]=[N-]>>COC(=O)[C@H]1[C@@H]2N=NN21,331 ± 3,198 ± 3
[N-]=[N+]=N/C=C/B(O)O>>N#N.N=C=CB(O)O,134 ± 9,-191 ± 2
[N-]=[N+]=N/C=C/B(O)O>>N#N.OB(O)C1C=N1,151 ± 9,-87 ± 2
C#C/C=C/N=[N+]=[N-]>>C#CC1C=N1.N#N,130 ± 9,-96 ± 2
C#C/C=C/N=[N+]=[N-]>>C#CC=C=NN=N,279 ± 2,117 ± 2